[R]CC(O)CO (loss of water): computed barriers against R (electronic energies, gas phase; products apart; closed-shell steps only; lowest routes found; ±0.5 kcal/mol)

R = methoxycarbonyl: COC(=O)CC(O)CO → COC(=O)C/C=C/O.O

barrier relative to R = H, reaction energy (kcal/mol)
isopropyl: 0, 11
trimethylsilyl: 0, 11
amino: 2, 14
dihydroxyboryl: -4, 16
methoxycarbonyl: 5, 15
methoxy: 3, 13
2-hydroxyethyl: 3, 14
4-aminophenyl: 4, 14
trifluoromethoxy: 3, 12
2-thienyl: 4, 13
propargyl: 2, 12
2-furyl: 2, 14
hydroxymethyl: -3, 12
cyclobutyl: 0, 12
H: 0, 12
mercapto: 1, 12
cyanomethyl: 5, 12
formyl: 5, 15
fluoro: 3, 12
bromo: 5, 12
propynyl: 3, 13
difluoromethyl: 4, 11
aminomethyl: 2, 14
(R = H: 75 kcal/mol)